Isomers by computed energy, kcal/mol (electronic energies, gas phase; best shapes found; machine-learned potential)

CP(C)C(=N)Cc1ccccc1  0.0
CP(C)C(C=N)c1ccccc1  1.2 ± 0.8
CP1CC2C=CCC(=C2)CC1=N  39.5 ± 0.9

C#C/C=C(/N)c1ccncc1  0.0
C#CCC(=N)c1ccncc1  1.1 ± 0.8
C=C=CC1C=NC=CC1=C=N  41.0 ± 0.8
N=C1C=C=C[C@H]2C=NC=C[C@@H]12  41.5 ± 0.8
N=C1CC2=C[C@H]3C=C1[C@@H]2C=N3  48.4 ± 0.8

C/C=C/C(=N)CCl  0.0
C=CCC(=N)CCl  3.6 ± 0.5
N=C(CCl)C1CC1  7.2 ± 0.5
NC(CCl)=C1CC1  20.4 ± 0.5

NC1(F)CCCC1=O  0.0
CCCC(=O)C(=N)F  13.2 ± 0.6
CC/C=C(/O)C(=N)F  22.6 ± 0.6
CCCC1(O)N=C1F  51.3 ± 0.6

CC(=N)CN  0.0
C=C(N)CN  3.1 ± 0.3
C/C(N)=C\N  4.3 ± 0.3

C#CCC(=N)CC(C)=O  0.0
C#CCC(=N)CC(=C)O  13.3 ± 0.6
C#CCC1=NC(C)(O)C1  17.8 ± 0.6
CC1(O)C=C=CC(=N)C1  19.3 ± 0.6

CC(C)N(N)C=O  0.0
CC(CC=O)NN  17.9 ± 0.5
C[C@H]1C[C@@H](O)N1N  22.7 ± 0.5

C=CC(=O)C1=NC(C)=CCC1  0.0
C=CC(=O)C(=C)/N=C(\C)C=C  22.5 ± 0.8
C=C=C(O)C(=C)/N=C(\C)C=C  46.4 ± 0.8
C=C[C@]1(C)N=C2C[C@]2(C=C)O1  77.7 ± 0.8

N=C(Cl)Cc1ccc(N)cc1  0.0
N=C(Cl)CC1=CCC(=N)C=C1  27.1 ± 0.8
N=C(Cl)/C=C1/C=CC(N)=CC1  27.2 ± 0.8

C=C1C=NC(CC)(SC)C1  0.0
C#C/C=N\C(C)(CC)SC  40.2 ± 0.7
C[S+]1C2=C[N-]C1(C)CCC2  49.3 ± 0.7